Calculated barriers (gas phase, no zero-point energy; relative to separate molecules; ±0.6 kcal/mol)

reaction, barrier (kcal/mol)
CCC(=O)C#N.OC=C=NCO -> CCC(=O)C(=N)/C(C=O)=N/CO | 17.8
C=N[C@@H](C)[C@@](C)(O)CC -> C/C=N/C.CCC(C)=O | 51.6
C=N[C@@H](C)[C@@](C)(O)CC -> C=NC(C)C(=C)CC.O | 70.8
C=N[C@@H](C)[C@@](C)(O)CC -> C=N/C(C)=C(\C)CC.O | 73.9
C=N[C@@H](C)[C@@](C)(O)CC -> C.C=NC(C)C(=O)CC | 87.0
C=N[C@@H](C)[C@@](C)(O)CC -> C=NC(C)C(C)=O.CC | 88.7
C=N[C@@H](C)[C@@](C)(O)CC -> C=NCC.CCC(C)=O | 89.4
CC1=CO[C@@H](N)[C@@H]1F -> C/C(C=O)=C/C(N)F | 44.5
CC1=CO[C@@H](N)[C@@H]1F -> C/C(=C/O)C(F)C=N | 45.9
CC1=CO[C@@H](N)[C@@H]1F -> C[C@H](C=O)[C@@H](F)C=N | 46.5
CC1=CO[C@@H](N)[C@@H]1F -> Cc1coc(N)c1.F | 50.5
CC(C)CN(C=O)CO -> C=O.CC(C)C/N=C/O | 31.6
CC(C)CN(C=O)CO -> C=NCC(C)C.O=CO | 67.0
CC(C)CN(C=O)CO -> CC1CCN(C=O)C1.O | 91.4
CC(C)CN(C=O)CO -> C=NCO.CC(C)C=O | 104.3